Easiest reactions found, calculated (gas phase, electronic energies; reactants and products apart; closed-shell steps only; machine-learned potential, ±3 kJ/mol)

product, reaction energy, barrier (kJ/mol)

From CC#CSCS.NNBCBr
C/C(=[C-]/[S+](Br)CS)CBNN	-19	252


From NO.O=C=CO
O=C=CO.[NH3+][O-]	103	51
[NH3+]O/C([O-])=C\O	26	89
NOC(=O)CO	-216	127  (addition)


From O/C=C/OC(NP)SCF
FCS/C=N/P.O=CCO	6	147
FCS.O/C=C/O/C=N/P	51	164
O=C[C@H](O)[C@H](NP)SCF	-79	184  ([1,3] shift of a group)
OC[C@H]1O[C@H](SCF)NP1	-95	242